Isomers by computed energy, kJ/mol (electronic energies, gas phase; best shapes found)

isomer,energy
COC(=O)CCC(C)=O,0
COC(=O)C/C=C(/C)O,36 ± 2
C=C(O)CCC(=O)OC,46 ± 2
COC1(O)CC=C(C)O1,84 ± 2
CO/C(O)=C/CC(C)=O,104 ± 2
CO/C(O)=C\CC(C)=O,124 ± 2

isomer,energy
CC(=O)OCC(=O)OCN(C)C,0
CC(=O)O/C=C(/O)OCN(C)C,120 ± 4
C=C1OCC(O)(OCN(C)C)O1,133 ± 4

isomer,energy
CC(=O)Nc1ccc(C)o1,0
CC(=O)/N=C1/CC=C(C)O1,45 ± 3
C=C(O)Nc1ccc(C)o1,104 ± 3
CC(=O)C=C=CNC(C)=O,115 ± 3
C=C=C/C=C(\O)NC(C)=O,136 ± 3
CC(=O)N1[C@H]2C=C(C)O[C@H]21,146 ± 3

isomer,energy
COC(CCl)[SiH2]F,0
CO[SiH2]C(F)CCl,54 ± 2
COC(F)([SiH3])CCl,186 ± 2
C[OH+]C(F)([SiH2-])CCl,456 ± 2

isomer,energy
COC(=O)C(C)(C)C,0
COC(=O)CC(C)C,3 ± 1
CO/C(O)=C/C(C)C,113 ± 1
CC(C)CC1(O)CO1,128 ± 1
COC1(O)CC1(C)C,154 ± 1

isomer,energy
CO/C=C\C=C/C(=O)OC(C)=O,0
COCc1ccc(OC(C)=O)o1,3 ± 2
COC/C(=C/C=C=O)OC(C)=O,63 ± 2